Calculated reactions, lowest barriers found (electronic energies, gas phase; products apart; from a machine-learned potential)

Reactions of [N-]=[N+]=N/C=C\CS

| product | barrier (kcal/mol) | reaction energy (kcal/mol) | kind |
|---|---|---|---|
| N#N.SCC1C=N1 | 32.9 ± 2.1 | -25.7 ± 0.5 | loss of nitrogen |